[3,3] sigmatropic shift, calculated (gas phase, electronic energies; from a machine-learned potential, ±0.6 kcal/mol)

(reaction energy, barrier; kcal/mol)
C=CCC(C)(N=C)OO → C=CCC/N=C(/C)OO: -5.3, 29.6
C=C=C(C)CN=C(C)C → C=NC(C)(C)CC#CC: 2.0, 35.1
C=C1OCC(C=O)O1 → O=C1COC=CCO1: -8.5, 41.8
O=CSCC1=CSCS1 → C=C1SCSC1OC=S: 14.3, 42.8
C=C1CC(C=N)[SiH2]1 → C=C1CNC=C[SiH2]1: -17.8, 43.9
C=C(Cl)C(F)OC=O → O=COC/C(Cl)=C\F: 6.8, 48.0